Calculated reaction energies (electronic energies, gas phase; relative to separate molecules; closed-shell steps only; from a machine-learned potential, ±0.8 kcal/mol)

# CC1N=C1N.COB1CNN1

| product | reaction energy (kcal/mol) | kind |
|---|---|---|
| COB1N=C(N)C(C)CNN1 | -87.1 |  |